[1,3] hydrogen shift, calculated reaction energy and barrier (gas phase, no zero-point energy; closed-shell steps only)

(reaction energy, barrier; kcal/mol)
- C=[N+]1[SiH-]C1C(=O)F → C[N+]1=[Si-]C1C(=O)F: -24.5 ± 0.5, 16.3 ± 0.5
- CS(=O)CC(O)O → [CH2-][S+](O)CC(O)O: 28.6 ± 0.5, 54.1 ± 0.5
- C/C=C(\N)N(S)/C=N/N → C/C=C(\N)N(S)/[C-]=N/[NH3+]: 49.7 ± 0.6, 56.4 ± 0.6
- BOC(=C)C/C=C(\C)O → BOC(=C)CCC(C)=O: -11.7 ± 0.6, 56.4 ± 0.6
- CC(=O)C(C)O → C/C(O)=C(/C)O: 13.7 ± 0.2, 74.2 ± 0.2
- C=NCN=C=O → C=N/C=N/C=O: 12.8 ± 0.4, 78.7 ± 0.4